[1,3] hydrogen shift, calculated barrier and reaction energy (gas phase, no zero-point energy; closed-shell steps only; from a machine-learned potential)

(barrier, reaction energy; kJ/mol)
C=CS(=O)(=O)CCC(N)=O>>C=CS(=O)(O)=CCC(N)=O  261 ± 3  176 ± 3
C=C(S)/C(Cl)=C\C>>C/C=C(/Cl)C(C)=S  226 ± 2  -15 ± 2
F[C@@]1(S)N[C@H]2CN2S1>>F[C@@]1([S-])[NH2+][C@H]2CN2S1  201 ± 2  91 ± 2
C=C/C(S)=C\CC>>C=CC(=S)CCC  225 ± 2  -15 ± 2
[SiH3]C1=NCC=CC1>>[SiH2]=C1CC=CCN1  205 ± 2  91 ± 2
C/C(N)=C(\C)C(=S)CNCS>>C/C(N)=C(\C)C(=S)C[NH2+]C[S-]  174 ± 3  117 ± 3
C=C(O)C(C)(CC)CCl>>CCC(C)(CCl)C(C)=O  242 ± 3  -43 ± 3
C=C(O)/N=C/CCC(C)Cl>>C=C(O)N/C=C\CC(C)Cl  300 ± 3  12 ± 3
C=C(N)NCCC>>CCC/N=C(/C)N  224 ± 2  -40 ± 2
C=CC1(S)NC(=O)N1>>C=CC1([S-])NC(=O)[NH2+]1  153 ± 2  100 ± 2
C[SiH2]N1C=C(N)BC1>>C/[SiH]=[N+]1\C[BH-]=C(N)C1  277 ± 2  209 ± 9
CC(=O)[C@@H]1C[C@@H]1C(Cl)=C=S>>C=C(O)[C@@H]1C[C@@H]1C(Cl)=C=S  296 ± 3  56 ± 3
CC/C(=N/C)C(=O)PC>>C/C=C(/NC)C(=O)PC  282 ± 3  -3 ± 3
C=CC(=S)NCC>>C=C/C(S)=N\CC  162 ± 2  60 ± 2
C=CS(=O)(=O)CC[Si](C)(C)C>>C=C=S(=O)(O)CC[Si](C)(C)C  274 ± 3  234 ± 3
C#CCCS(=O)(=O)C=C>>C#CCC=S(=O)(O)C=C  265 ± 3  203 ± 3
C=C(O)/N=C/CCC(C)Cl>>CC(=O)/N=C/CCC(C)Cl  231 ± 3  -61 ± 3
N=C1CC=CSC1=O>>Nc1cccsc1=O  249 ± 2  -68 ± 2
CC(P)=C=C(N)C(F)OCO>>CC(=P)/C=C(\N)C(F)OCO  187 ± 3  -72 ± 3
CC/C(=N/C)C(=O)PC>>CCC(=N/C)/C(O)=P\C  206 ± 3  25 ± 3
CC(=O)[SiH](C=N)C(C)(C)C>>C=C(O)[SiH](C=N)C(C)(C)C  278 ± 3  28 ± 3
CC/C=C(O)\C(C)=N\C>>CCCC(=O)/C(C)=N/C  265 ± 3  -39 ± 3
CC1=C(C)C(=C=O)N1>>CC1=C(C)C(C=O)=N1  243 ± 3  49 ± 3
C[SiH2]N1C=C(N)BC1>>C[SiH2]N1CBC(=N)C1  361 ± 2  87 ± 2
CC1=C=CNC(=O)/C1=N\O>>CC1=C=CN=C(O)/C1=N\O  201 ± 9  67 ± 9